Computed reactant, transition state and product (gas phase, electronic energies; ±0.5 kcal/mol)

C=C/C=C/C(C)C.C[O-] → C=C[CH-]C(OC)C(C)C (addition)

24
reactant, positions in Å
C 0.568 -3.310 0.964
C 0.229 -2.317 0.121
C -0.066 -0.952 0.495
C -0.468 -0.024 -0.398
C -0.933 1.365 -0.075
C -2.461 1.402 0.024
C -0.290 1.924 1.183
H 0.778 -4.307 0.603
H 0.658 -3.132 2.028
H 0.162 -2.537 -0.941
H 0.080 -0.687 1.537
H -0.605 -0.326 -1.429
H -0.606 1.978 -0.914
H -2.817 2.426 0.170
H -2.809 0.795 0.862
H -2.921 1.011 -0.885
H 0.793 1.888 1.071
H -0.583 1.359 2.072
H -0.595 2.962 1.339
C 2.364 0.215 -1.636
O 1.358 1.119 -1.566
H 2.301 -0.583 -0.853
H 2.418 -0.346 -2.603
H 3.384 0.650 -1.508

24
transition state, 0 kcal/mol above the reactant
C 0.575 -3.261 0.954
C 0.235 -2.247 0.123
C 0.037 -0.869 0.464
C -0.304 0.081 -0.467
C -0.885 1.425 -0.115
C -2.411 1.345 -0.057
C -0.327 1.988 1.182
H 0.689 -4.272 0.589
H 0.759 -3.085 2.008
H 0.077 -2.491 -0.925
H 0.235 -0.578 1.490
H -0.586 -0.281 -1.450
H -0.600 2.098 -0.924
H -2.847 2.331 0.131
H -2.730 0.669 0.740
H -2.820 0.968 -0.996
H 0.761 2.006 1.131
H -0.632 1.382 2.038
H -0.693 3.004 1.348
C 2.292 0.064 -1.525
O 1.307 1.001 -1.382
H 2.257 -0.709 -0.727
H 2.245 -0.496 -2.486
H 3.309 0.499 -1.479

24
product, -6 kcal/mol relative to the reactant
C 0.209 -3.257 0.970
C 0.055 -2.127 0.192
C 0.134 -0.767 0.509
C 0.090 0.268 -0.531
C -0.748 1.517 -0.227
C -2.230 1.171 -0.197
C -0.328 2.184 1.077
H 0.070 -4.242 0.544
H 0.432 -3.196 2.030
H -0.174 -2.324 -0.859
H 0.408 -0.471 1.517
H -0.304 -0.190 -1.453
H -0.567 2.224 -1.044
H -2.833 2.056 0.020
H -2.413 0.416 0.568
H -2.558 0.759 -1.154
H 0.740 2.393 1.074
H -0.548 1.527 1.921
H -0.871 3.121 1.225
C 2.308 -0.141 -1.313
O 1.404 0.853 -0.915
H 2.448 -0.895 -0.535
H 1.960 -0.661 -2.218
H 3.257 0.350 -1.536

Bond lengths, start to saddle to product (Å; atoms in order): C4-O21 2.45, 2.07, 1.49